Calculated reaction energies (gas phase, electronic energies; reactants and products apart; closed-shell steps only)

product, reaction energy (kcal/mol)

Start: C/N=C(/C=N/S)C(C)SC
C/C=C(\C=N\S)NC.C=S	+25.5 ± 0.7
C/N=C(/C=[NH+]/[S-])C(C)SC	+0.3 ± 0.7

* * *

Start: C1ON[C@@H]2C[C@H]1O2
C=CNOCC=O	+1.1 ± 0.5
OC1CC=NOC1	-21.4 ± 0.5
C=CCONC=O	-11.5 ± 0.5
OC1CC=CON1	-17.5 ± 0.5
N[C@]12C[C@H](CO1)O2	-34.2 ± 0.5
NO/C=C\CC=O	-6.3 ± 0.5

* * *

Start: CC=C=N[C@@H](O)[C@H](C)N
CC(N)C=O.CCC#N	-11.0 ± 0.6
C/C(N)=C\O.CCC#N	-3.2 ± 0.6
C/C=C\N=C\O.C=CN	+7.2 ± 0.6
CC(N)C=O.CC=C=N	+16.5 ± 0.6
CC#C/N=C\C(C)N.O	+25.9 ± 0.6
CCC1=N[C@@H](O)[C@@H](N)C1	-26.1 ± 0.6

* * *

Start: O=C(F)/C(=C/O)CO
O=CC(CO)C(=O)F	+3.6 ± 0.6
O=C(F)C1(CO)CO1	+22.9 ± 0.6

* * *

Start: C=C(C)C(N)/C=C\C(C)=O
C=C(C)/C(N)=C\C=C(\C)O	+0.5 ± 0.7
C=C(C)C1(N)CC=C(C)O1	-8.3 ± 0.7
C=C1C[C@@H](C(C)=O)C[C@H]1N	-14.8 ± 0.7
C.C=C(C)/C(N)=C\C=C=O	+18.4 ± 0.7
C=C(C)[C@@H]1C[C@H]2O[C@@]2(C)N1	+4.5 ± 0.7

* * *

Start: C=C(CC)N1C2N=S21.CC1=NC(O)C1
CCC(C)(OC1CC(C)=N1)N1C2N=S21	-20.9 ± 1.0

* * *

Start: C=C=C1SC1=S.CC1CCSC1
C=C(C1=C(S)S1)[C@@H]1SCC[C@H]1C	-23.1 ± 0.9
C=C(C1=C(S)S1)[C@@H]1C[C@H](C)CS1	-22.5 ± 0.8
C=C(CC1CCSC1)C1=C(S)S1	-19.6 ± 0.9

* * *

Start: C=C1C/C(=C(/C)F)OC(C)N1
C=C(CC(=O)C(C)F)/N=C/C	-2.0 ± 0.8
C=CNC(=C)CC(=O)C(C)F	+2.4 ± 0.8
C=CO/C(CC(C)=N)=C(\C)F	+15.3 ± 0.8